[R]CN=C=N with methanethiol (addition): computed barriers against R (gas phase, no zero-point energy; relative to separate molecules; lowest routes found; ±2 kJ/mol)

R = mercapto: CS.N=C=NCS → CS/C(N)=N\CS

| R | barrier (kJ/mol) | reaction energy (kJ/mol) |
|---|---|---|
| methyl | 129 | -91 |
| dimethylamino | 140 | -90 |
| trifluoromethyl | 124 | -103 |
| 2-thienyl | 125 | -94 |
| mercapto | 129 | -96 |
| fluoro | 125 | -95 |
| ethyl | 131 | -91 |
| hydroxymethyl | 135 | -99 |